Calculated relative energies of isomers, kcal/mol (electronic energies, gas phase; best shapes found; from a machine-learned potential, ±0.4 kcal/mol)

isomer,energy
SC1COCN1,0.0
C=NC(S)CO,6.3
[S-]C1COC[NH2+]1,20.1